Computed reactions, easiest found (electronic energies, gas phase; products apart; from a machine-learned potential)

C=CC(=N)CF

| product | reaction energy (kJ/mol) | barrier (kJ/mol) |
|---|---|---|
| FCC1=CCN1 | 87 ± 2 | 219 ± 2 |
| C[C@H]1C(=N)[C@@H]1F | 108 ± 2 | 302 ± 2 |
| C[C@H]1C(=N)[C@H]1F | 108 ± 2 | 338 ± 9 |
| C=CC#N.CF | 40 ± 2 | 363 ± 2 |
| F.N=C1C=CC1 | 80 ± 2 | 396 ± 2 |